[R]CC(=O)N(C)C: calculated barriers against R (gas phase, no zero-point energy; products apart; closed-shell steps only; lowest routes found; ±3 kJ/mol)

R = dimethylamino: CN(C)CC(=O)N(C)C → C=NC.CN(C)CC=O

barrier, reaction energy (kJ/mol)
R = difluoromethyl, 385, 162
R = chloromethyl, 377, 161
R = hydroxy, 383, 164
R = fluoromethyl, 387, 161
R = mercapto, 384, 157
R = acetyl, 391, 167
R = carbamoyl, 380, 166
R = dimethylamino, 384, 159
R = 2-thienyl, 376, 160